Isomers, calculated energies in kJ/mol (gas phase, electronic energies; best shapes found; machine-learned potential)

O=C(O)/C=C\CBr  0
O=C(O)[C@H]1C[C@H]1Br  37 ± 2
O=C=CCC(O)Br  90 ± 2
OC(O)=C1CC1Br  180 ± 2

C[C@@]12OCC[C@@H]1CCO2  0
C=C[C@H]1CCO[C@@]1(C)O  36 ± 2
C[C@H]1OCC[C@@H]1CC=O  41 ± 2
C=C1OCCC1CCO  72 ± 2
C=C1OCCCCCO1  103 ± 2

C=C1C[C@H](C)C[C@]1(C)[C@@H](C)O  0
C=C(C)C/C(C)=C(/C)C(C)O  68 ± 2
C/C(=C(\C)[C@H](C)O)[C@@H]1C[C@H]1C  106 ± 2

C[C@H]1C[C@](C)(/C=N\N)C1=S  0
C/C(=C\N=N)CC(C)C=S  17 ± 3
C/C(=C/N=N)CC(C)C=S  18 ± 3
C[C@H]1C[C@](C)([C]NN)C1=S  162 ± 3

C=C1C(=O)C2=C1CCC(C)S2  0
C#CC1=C(C=O)SC(C)CC1  54 ± 3
C=C=C1CCC(C)SC1=C=O  80 ± 3

C=C1CC(Cl)CCS1  0
C=CC(Cl)CC(C)=S  75 ± 2
C=CCC(Cl)CC=S  94 ± 2
C=CC(Cl)CC(=C)S  98 ± 2
C=C=CC(Cl)CCS  144 ± 2
[CH-]=C1CC(Cl)CC[SH+]1  376 ± 2